Calculated reactions, lowest barriers found (gas phase, electronic energies; reactants and products apart; from a machine-learned potential, ±0.02 eV)

From C=NC(F)(CC)CC

| product | barrier (eV) | reaction energy (eV) |
|---|---|---|
| C#[N+][C-](CC)CC.F | 2.06 | 2.02 |
| C=C.CC/C(F)=N/C | 2.46 | 1.03 |
| C=C.CC/C(F)=N\C | 2.66 | 1.15 |
| C/C=C(/F)CC.C=N | 3.21 | 1.24 |
| CCC1(F)CCCN1 | 4.02 | -0.60 |

From CC12CC1=C2Br.CSC#CBr

| product | barrier (eV) | reaction energy (eV) |
|---|---|---|
| CS/C(=C\Br)[C@]1(Br)C2=C[C@@]21C | 1.04 | -2.00 |